Isomers by computed energy, kcal/mol (gas phase, electronic energies; best shapes found; machine-learned potential, ±0.6 kcal/mol)

C=C=C(F)C(N)/N=C/C  0.0
C=C=C(F)C(N)/N=C\C  3.9
CC(CC#CF)/N=C/N  4.6
C/C=N\C(N)C1=C(F)C1  25.6